Calculated relative energies of isomers, kJ/mol (gas phase, no zero-point energy; best shapes found; ±3 kJ/mol)

| isomer | energy |
|---|---|
| CC(F)C(=O)/C(Cl)=C\O | 0 |
| CC(F)/C(O)=C(\Cl)C=O | 7 |
| C[C@H](F)C(=O)[C@H](Cl)C=O | 16 |
| C/C(F)=C1/O[C@@H](O)[C@H]1Cl | 95 |